[1,2] shift of a group, calculated (electronic energies, gas phase; closed-shell steps only; from a machine-learned potential, ±3 kJ/mol)

(barrier, reaction energy; kJ/mol)
C[C@@H]1P[C@H]2CN(C)N1CO2>>CC1N2CO[PH]1=CCN2C  274  +62
CC1(C)CCC2=CN1O2>>CC1(C)CCC2[C]ON21  95  -67
B[C@@]1(CC)O[C@H](S)N[SiH2]1>>CCC1=[O+]C(S)N[SiH2][BH2-]1  12  -2
CNP(C)CN>>C=P(C)(N)NC  333  +10